Calculated start, saddle point and product (electronic energies, gas phase; from a machine-learned potential, ±3 kJ/mol)

COC(CF)(CCCO)OC → COCCCC(O)(CF)OC

26
reactant, positions in Å
C 0.497 0.381 -0.173
O 1.722 0.814 0.346
C 2.871 0.490 -0.422
O 0.458 -1.040 -0.255
C 0.792 -1.735 0.940
C -0.547 0.977 0.764
C 0.285 0.795 -1.623
F 0.266 2.174 -1.707
C -2.021 0.822 0.391
C -2.596 -0.588 0.400
O -2.254 -1.362 -0.735
H 3.722 0.586 0.245
H 2.824 -0.532 -0.800
H 2.995 1.182 -1.255
H 1.773 -1.436 1.306
H 0.052 -1.567 1.722
H 0.801 -2.788 0.679
H -0.366 0.573 1.762
H -0.311 2.039 0.821
H 1.091 0.421 -2.249
H -0.664 0.408 -1.985
H -2.223 1.273 -0.582
H -2.587 1.408 1.120
H -3.683 -0.527 0.394
H -2.306 -1.102 1.325
H -1.295 -1.473 -0.719

26
transition state, 319 kJ/mol above the reactant
C 0.509 0.471 -0.391
O 1.745 0.613 0.301
C 2.892 0.265 -0.453
O 0.285 -0.838 -0.757
C 0.131 -2.027 1.039
C -0.510 1.053 0.599
C 0.513 1.255 -1.701
F 0.857 2.583 -1.495
C -1.972 0.727 0.299
C -2.416 -0.639 0.792
O -1.704 -1.707 0.171
H 3.709 0.160 0.257
H 2.745 -0.678 -0.980
H 3.150 1.049 -1.168
H 0.928 -1.329 1.238
H -0.542 -2.217 1.863
H 0.389 -2.882 0.440
H -0.245 0.686 1.594
H -0.358 2.132 0.620
H 1.229 0.816 -2.392
H -0.479 1.227 -2.149
H -2.174 0.801 -0.772
H -2.611 1.468 0.784
H -3.476 -0.792 0.589
H -2.272 -0.714 1.875
H -1.025 -1.290 -0.496

26
product, -12 kJ/mol relative to the reactant
C 0.728 0.671 -0.673
O 2.031 0.800 -0.159
C 3.073 0.551 -1.087
O 0.475 -0.625 -1.137
C -1.329 -2.748 1.674
C -0.171 1.106 0.482
C 0.515 1.530 -1.913
F 0.894 2.839 -1.673
C -1.635 0.670 0.366
C -1.958 -0.530 1.232
O -1.148 -1.624 0.840
H 3.982 0.444 -0.504
H 2.892 -0.369 -1.643
H 3.195 1.387 -1.779
H -1.041 -2.519 2.704
H -2.373 -3.073 1.662
H -0.699 -3.545 1.291
H 0.272 0.700 1.393
H -0.088 2.189 0.549
H 1.103 1.144 -2.744
H -0.539 1.522 -2.188
H -1.893 0.440 -0.669
H -2.294 1.479 0.683
H -3.014 -0.807 1.136
H -1.762 -0.296 2.285
H 0.081 -1.143 -0.420

Changing bonds at start, saddle and product (Å; atoms numbered as listed): O4–C5 1.42, 2.16, 3.96; O11–H26 0.96, 1.04, 1.83; O4–H26 1.86, 1.41, 0.97; C5–O11 3.50, 2.05, 1.41


CCOC1(C)CC1(Br)Br → C=C(Br)C(C)(Br)OCC

19
reactant, positions in Å
C 1.708 -1.230 -0.736
C 0.432 -1.787 -0.141
O -0.182 -0.941 0.832
C -0.620 0.291 0.368
C -1.391 0.284 -0.925
C -1.066 1.219 1.465
C 0.215 1.509 0.741
Br 1.831 1.287 1.725
Br 0.297 3.008 -0.445
H 1.540 -0.265 -1.215
H 2.470 -1.100 0.028
H 2.084 -1.920 -1.492
H 0.634 -2.708 0.402
H -0.289 -2.019 -0.928
H -1.865 1.246 -1.092
H -0.752 0.074 -1.781
H -2.166 -0.480 -0.866
H -1.911 1.862 1.269
H -0.961 0.856 2.478

19
transition state, 143 kJ/mol above the reactant
C 1.659 -1.667 -1.393
C 0.616 -1.770 -0.306
O 0.667 -0.582 0.515
C -0.207 0.379 0.377
C -1.175 0.393 -0.758
C -1.390 1.430 1.855
C -0.108 1.495 1.270
Br 1.332 1.447 2.512
Br 0.357 3.310 -0.061
H 1.449 -0.836 -2.064
H 2.643 -1.517 -0.956
H 1.672 -2.588 -1.975
H 0.836 -2.582 0.381
H -0.385 -1.910 -0.704
H -1.659 1.362 -0.807
H -0.615 0.259 -1.684
H -1.918 -0.398 -0.681
H -2.271 1.471 1.237
H -1.496 1.492 2.927

19
product, -46 kJ/mol relative to the reactant
C 1.692 -1.088 -1.766
C 0.799 -1.582 -0.647
O 0.682 -0.685 0.462
C -0.067 0.457 0.359
C -1.308 0.343 -0.502
C -1.533 1.295 2.228
C -0.343 0.927 1.763
Br 1.148 0.942 2.922
Br 1.020 1.966 -0.473
H 1.245 -0.272 -2.326
H 2.644 -0.744 -1.367
H 1.879 -1.916 -2.449
H 1.226 -2.473 -0.194
H -0.193 -1.843 -1.020
H -1.846 1.286 -0.502
H -1.035 0.119 -1.529
H -1.950 -0.450 -0.114
H -2.405 1.293 1.592
H -1.651 1.611 3.252

Changing bonds at start, saddle and product (Å; atoms numbered as listed): C4–C6 1.50, 2.17, 2.52; C7–Br9 1.91, 2.30, 2.82; C4–Br9 2.98, 3.02, 2.04


C=NN=C=C=CC(C)Br → CC(Br)C=C=C1CN=N1 (ring closure (ring of 4))

16
reactant, positions in Å
C -1.029 2.262 3.832
N -0.935 1.532 2.790
N 0.357 1.664 2.212
C 0.540 0.923 1.223
C 0.880 0.241 0.210
C 1.125 -0.515 -0.845
C 0.113 -1.448 -1.420
C -0.168 -1.183 -2.885
Br 0.823 -3.271 -1.221
H -1.971 2.247 4.360
H -0.205 2.874 4.185
H 2.085 -0.470 -1.349
H -0.792 -1.439 -0.821
H -0.600 -0.188 -2.991
H 0.750 -1.231 -3.466
H -0.868 -1.916 -3.278

16
transition state, 155 kJ/mol above the reactant
C -0.556 1.469 2.870
N -0.902 2.652 2.286
N 0.011 2.852 1.363
C 0.456 1.605 1.134
C 0.784 0.734 0.253
C 1.007 -0.280 -0.560
C -0.056 -1.257 -0.935
C -0.270 -1.359 -2.430
Br 0.489 -3.017 -0.240
H -1.326 0.840 3.300
H 0.430 1.419 3.314
H 1.985 -0.418 -1.010
H -0.979 -1.033 -0.408
H -0.614 -0.395 -2.807
H 0.660 -1.619 -2.933
H -1.013 -2.116 -2.661

16
product, 2 kJ/mol relative to the reactant
C -0.115 1.586 2.835
N -0.595 2.943 2.439
N -0.449 2.749 1.185
C 0.043 1.400 1.341
C 0.426 0.513 0.467
C 0.783 -0.390 -0.409
C -0.187 -1.345 -1.025
C -0.162 -1.311 -2.538
Br 0.283 -3.154 -0.413
H -0.883 0.993 3.326
H 0.796 1.615 3.428
H 1.817 -0.460 -0.732
H -1.184 -1.176 -0.633
H -0.457 -0.318 -2.877
H 0.839 -1.523 -2.909
H -0.849 -2.045 -2.950

Bond lengths, start to saddle to product (Å; atoms in order): C1–C4 3.33, 2.01, 1.51